Computed reactant, transition state and product (electronic energies, gas phase; machine-learned potential, ±0.03 eV)

C[C@@H]1[C@H](C)[C@@H]1P → CCC(C)C=P

17
reactant, positions in Å
C -1.80 0.10 0.36
C -0.47 0.31 1.03
C 0.76 -0.47 0.63
C 0.74 -1.52 -0.45
C 0.69 1.01 0.34
P 0.53 1.82 -1.29
H -2.35 -0.70 0.84
H -1.70 -0.15 -0.69
H -2.41 1.01 0.42
H -0.55 0.53 2.09
H 1.42 -0.72 1.46
H 0.10 -1.24 -1.28
H 1.75 -1.67 -0.84
H 0.38 -2.47 -0.05
H 1.28 1.63 1.00
H -0.16 0.82 -2.00
H 1.79 1.44 -1.82

17
transition state, 2.97 eV above the reactant
C -1.93 -0.68 0.19
C -0.86 0.31 0.48
C 0.60 -0.13 0.54
C 0.94 -1.14 -0.56
C 1.45 1.11 0.47
P 0.97 2.30 -0.75
H -1.96 -1.47 0.95
H -1.77 -1.17 -0.77
H -2.91 -0.20 0.18
H -1.11 1.08 1.21
H 0.76 -0.63 1.50
H 0.71 -0.74 -1.55
H 2.00 -1.38 -0.53
H 0.38 -2.07 -0.43
H 2.16 1.35 1.25
H -0.43 1.74 -0.55
H 1.02 1.47 -1.90

17
product, -0.34 eV relative to the reactant
C -1.74 -1.06 0.71
C -0.98 0.25 0.52
C 0.52 0.06 0.25
C 0.77 -0.71 -1.04
C 1.19 1.40 0.31
P 2.08 2.29 -0.79
H -1.31 -1.65 1.52
H -1.73 -1.67 -0.19
H -2.78 -0.86 0.97
H -1.10 0.86 1.41
H 0.92 -0.53 1.08
H 0.32 -0.20 -1.89
H 1.84 -0.82 -1.23
H 0.34 -1.71 -0.98
H 1.06 1.90 1.27
H -1.42 0.81 -0.31
H 2.05 1.38 -1.88

Changing bonds at start, saddle and product (Å; atoms numbered as listed): C2–C5 1.52, 2.44, 2.47; P6–H16 1.41, 1.52, 3.82; C2–H16 3.08, 1.82, 1.09


CC1=CCSC(F)N1O → C=C/C(C)=N\O.FC=S (retro-[4+2] cycloaddition)

17
reactant, positions in Å
C -0.84 -1.99 0.56
C -0.45 -0.62 0.12
C -1.26 0.43 0.02
C -0.81 1.78 -0.42
S 0.83 2.26 0.23
C 1.56 0.63 0.52
F 1.47 0.30 1.86
N 0.96 -0.47 -0.19
O 1.11 -0.18 -1.59
H -1.91 -2.03 0.77
H -0.29 -2.27 1.45
H -0.61 -2.72 -0.22
H -2.31 0.31 0.26
H -1.50 2.55 -0.08
H -0.75 1.82 -1.51
H 2.61 0.70 0.26
H 1.60 -0.94 -1.90

17
transition state, 1.80 eV above the reactant
C -0.78 -1.79 0.90
C -0.53 -0.69 -0.09
C -1.38 0.42 -0.12
C -0.99 1.65 -0.61
S 1.06 2.04 0.48
C 1.69 0.50 0.54
F 1.59 -0.21 1.70
N 0.67 -0.74 -0.68
O 0.71 0.02 -1.87
H -1.76 -2.22 0.72
H -0.75 -1.40 1.92
H -0.02 -2.56 0.80
H -2.23 0.37 0.55
H -1.56 2.52 -0.31
H -0.42 1.74 -1.51
H 2.61 0.25 0.03
H 1.50 -0.32 -2.30

17
product, +0.68 eV relative to the reactant
C -0.71 -1.72 0.87
C -0.50 -0.71 -0.22
C -1.45 0.41 -0.25
C -1.39 1.55 -0.95
S 1.57 2.18 1.14
C 2.12 0.69 1.13
F 1.90 -0.17 2.13
N 0.50 -0.95 -0.99
O 0.67 0.01 -1.99
H -1.71 -2.15 0.80
H -0.62 -1.24 1.85
H 0.02 -2.51 0.80
H -2.29 0.28 0.42
H -2.17 2.28 -0.83
H -0.58 1.78 -1.63
H 2.69 0.21 0.35
H 1.38 -0.37 -2.51

Bond lengths, start to saddle to product (Å; atoms in order): C4–S5 1.82, 2.36, 3.68; C6–N8 1.45, 2.02, 3.13


C/C(O)=C1/C(=N)CSCC1O → CC(=O)C1=C(N)CSCC1O ([1,5] hydrogen shift)

22
reactant, positions in Å
C -1.19 -1.83 -1.76
C -0.28 -0.67 -1.58
O 0.18 -0.22 -2.74
C 0.07 -0.09 -0.38
C 1.02 1.01 -0.35
N 1.49 1.51 -1.44
C 1.42 1.50 1.01
S -0.01 1.99 2.01
C -1.11 0.57 1.73
C -0.49 -0.57 0.92
O 0.55 -1.23 1.65
H -2.19 -1.49 -2.02
H -0.82 -2.43 -2.58
H -1.26 -2.46 -0.87
H 0.78 0.57 -2.54
H 2.14 2.27 -1.27
H 2.03 2.40 0.93
H 1.98 0.72 1.53
H -1.43 0.19 2.70
H -1.99 0.92 1.20
H -1.29 -1.28 0.73
H 0.21 -1.44 2.53

22
transition state, 0.11 eV above the reactant
C -1.18 -1.83 -1.78
C -0.27 -0.66 -1.60
O 0.21 -0.17 -2.70
C 0.06 -0.11 -0.37
C 0.98 0.97 -0.33
N 1.45 1.45 -1.46
C 1.41 1.50 1.00
S -0.01 1.98 2.01
C -1.12 0.56 1.74
C -0.50 -0.58 0.94
O 0.53 -1.24 1.67
H -2.18 -1.48 -2.04
H -0.81 -2.42 -2.62
H -1.25 -2.47 -0.90
H 0.91 0.73 -2.35
H 2.12 2.19 -1.40
H 2.01 2.40 0.88
H 1.99 0.74 1.52
H -1.43 0.20 2.72
H -2.00 0.92 1.22
H -1.31 -1.29 0.75
H 0.19 -1.46 2.54

22
product, -0.25 eV relative to the reactant
C -1.14 -1.96 -1.67
C -0.24 -0.74 -1.66
O 0.22 -0.34 -2.74
C 0.06 -0.09 -0.41
C 0.97 0.94 -0.35
N 1.56 1.48 -1.43
C 1.35 1.51 0.98
S -0.10 2.03 1.93
C -1.21 0.62 1.63
C -0.55 -0.54 0.88
O 0.44 -1.18 1.69
H -2.15 -1.69 -1.39
H -1.15 -2.37 -2.68
H -0.78 -2.71 -0.97
H 1.34 1.06 -2.32
H 2.28 2.16 -1.32
H 1.96 2.40 0.86
H 1.91 0.76 1.55
H -1.58 0.28 2.60
H -2.05 0.98 1.04
H -1.35 -1.25 0.67
H 0.04 -1.42 2.53

Bond lengths, start to saddle to product (Å; atoms in order): O3–H15 1.00, 1.19, 1.83; N6–H15 1.62, 1.26, 1.01